Ring opening, calculated (gas phase, no zero-point energy; closed-shell steps only)

(barrier; kcal/mol)
CC1=C(O)OONC1 → C/C(C[NH+]=O)=C(/[O-])O: 8.1 ± 0.6
CC1=CC(=O)N1C → C/N=C(\C)C=C=O: 12.1 ± 0.5
C=C1OC12CCSS2 → C=C([O-])C1=[S+]SCC1: 20.5 ± 2.1
N#C[C@]12C[C@H]1C=N2 → N#CC1=NC=CC1: 24.0 ± 2.2
C[SiH2]S[C@]1(N)C=C[C@@H]1Cl → C[SiH2]S/C(N)=C\C=C\Cl: 24.4 ± 0.6
O=Cc1s[nH+]cc1[O-] → N=CC(=O)C(=S)C=O: 26.5 ± 0.6
C=C(C)C1=C(C)C(C)S1 → C=C(C)C(=S)/C(C)=C/C: 27.4 ± 0.6
C=C=NCP1CN1C → C=C=NC/P=[N+](\[CH2-])C: 28.9 ± 0.6
CSC(N)C(=O)CN1C=CC1 → C=C/C=N/CC(=O)C(N)SC: 29.4 ± 0.8
CCC(C)OC1=COC1 → C=C(C=O)OC(C)CC: 29.7 ± 0.4
C1OC2NB12 → [B+]1CO[CH-]N1: 33.2 ± 2.1
CSC1(C)C=C(C)C1 → C=C(C)/C=C(\C)SC: 33.3 ± 0.6
C=CC1(N)CC=C1C → C=C/C(C)=C(\N)C=C: 36.7 ± 0.6
CCCC1(C=O)NO1 → CCC/C(C=O)=[NH+]/[O-]: 38.9 ± 0.6
CC1=C(C)N=C(Br)NC1 → C=C(C)/C(C)=N\C(=N)Br: 39.2 ± 0.7
C=CC1(C)CN=C1C → C=C/C(C)=C(/C)N=C: 39.3 ± 0.6
FC1=CNNC1 → C=C(F)[CH-][NH+]=N: 39.6 ± 0.5
CC1(C)C(N)=NNC1[SiH2]O → CC(C)=C(N)[N-]/[NH+]=C\[SiH2]O: 63.4 ± 0.8